Isomers, calculated energies in kcal/mol (electronic energies, gas phase; best shapes found; ±0.3 kcal/mol)

O=C[SiH2]Cl  0.0
O=[SiH]CCl  9.0
O=C([SiH3])Cl  20.7
ClC1O[SiH2]1  28.2
ClC1[OH+][SiH-]1  58.6